Isomers by computed energy, kcal/mol (electronic energies, gas phase; best shapes found)

C=C1/C(=C\Cl)[SiH2]C1O  0.0
C=C1/C(=C/Cl)[SiH2]C1O  0.4 ± 0.6
C=C=C(CCl)[SiH2]C=O  4.6 ± 0.6
C=C=C(CCl)/[SiH]=C/O  27.9 ± 0.6
C#C[C@]1(CCl)[SiH2][C@@H]1O  28.8 ± 0.6

---

CC(O)C(=S)C#N  0.0
C/C(O)=C/C#[N+][S-]  13.4 ± 2.1
CC=C=C(O)N=S  45.8 ± 2.1
CC=C=C=NSO  48.0 ± 2.1
OC1CC1=C=NS  55.8 ± 2.1
CC(O)C#CN=S  60.3 ± 2.1

---

CN1C[C@H]2P3CC[C@@]2(O)[C@H]1C3  0.0
CN1CCP2CCC(=O)C1C2  3.5 ± 0.8
CN1CCP2CC=C(O)C1C2  9.5 ± 0.8
C=CP1CCC(=O)C(NC)C1  17.0 ± 0.8
C=NCCP1CC=C(O)CC1  22.1 ± 0.8

---

C[C@H](N)[C@H](C)C(N)=O  0.0
CO/C(N)=C/C(C)N  34.1 ± 0.6
CO/C(N)=[C-]/C(C)[NH3+]  103.2 ± 0.6

---

C=C(CC=S)C(=S)C(=O)OC  0.0
C=C=C(SSC=C)C(=O)OC  9.9 ± 0.8
C#C/C(SSC=C)=C(\O)OC  29.9 ± 0.8

---

C[Si@](O)(CN)[C@H](N)O  0.0
NC[Si@@H](O)[C@@H](N)CO  8.8 ± 0.6
NC[Si@H](CO)[C@H](N)O  50.4 ± 0.6
NC[Si-](CO)C([NH3+])O  88.7 ± 0.6